Calculated relative energies of isomers, kcal/mol (gas phase, no zero-point energy; best shapes found; ±0.5 kcal/mol)

CNC(=O)SN=O < CNC(=O)ON=S < C/N=C(/O)ON=S
0, 4, 24

C/C=C(\OC=O)C(C)Cl ≈ C[C@H](Cl)C1=CC[C@@H](O)O1 < C[C@H](Cl)C1=CCO[C@@H]1O < C=C[C@](O)(C=O)[C@H](C)Cl < CC(Cl)/C(C=O)=C/CO < C=C[C@]1([C@H](C)Cl)O[C@@H]1O < C=C=C(C(O)O)C(C)Cl
0, 0, 4, 10, 12, 24, 26

CC1OC=CC=PO1 < C=COP1CC1C=O < CC(=O)OCC1=PC1 < CC1OC=C2CP2O1
0, 13, 19, 29

FC1C=NCCC1 < FCN1C=CCC1 < F[C@H]1[C@H]2CCCN12 < FN1C=CCCC1
0, 6, 18, 43

CC#N < [C-]#[N+]C < C1=NC1
0, 25, 48

CP1CCO[SiH2]1 < C=CP(C)[SiH2]O < C/P=C/C[SiH2]O < C=C[PH+](C)[SiH2][O-] < C/C=P(/C)=[SiH]\O
0, 6, 7, 31, 39

CB1OC=C(Cl)P(F)O1 < C[B-]1(F)OC=C(Cl)P=[O+]1 < CB1OP=C(C(F)Cl)O1 < CB1O[C@H]2P(Cl)[C@@]2(F)O1 < CB1O[C@H]2P(O1)[C@]2(F)Cl
0, 17, 28, 40, 42

O=C(Br)CCSS < OC1(Br)CCSS1 < O/C(Br)=C\CSS < C=CC(O)(Br)SS
0, 3, 18, 20

CC(O)N/N=C\Br < CC/N=N/C(O)Br < CCN(O)/N=C\Br
0, 2, 37

C[SiH](Cl)C1CC1 < C/C=C(/Cl)[SiH2]C < C=C(CCl)[SiH2]C < C[SiH2]C1(Cl)CC1 < CC/C(Cl)=[SiH]/C
0, 33, 35, 41, 53